Lowest calculated barriers found (electronic energies, gas phase; products apart; ±0.6 kcal/mol)

Start: O=C1CC=C(S)C1CO

| product | barrier (kcal/mol) | reaction energy (kcal/mol) |
|---|---|---|
| C=O.OC1=CC(S)=CC1 | 39.0 | +30.8 |
| C=O.O=C1C=C(S)CC1 | 42.4 | +14.8 |
| O=C1CCC(=S)C1CO | 54.7 | -1.2 |
| OCC1=C(O)CC=C1S | 55.6 | +8.0 |
| O=C/C=C\C(S)=C\CO | 64.5 | +24.7 |
| O=C(CC=C=S)CCO | 76.3 | +19.8 |
| O=C1C[C@@H]2OC[C@H]1[C@@H]2S | 81.4 | +1.1 |